[1,3] hydrogen shift: 6 computed examples (gas phase, no zero-point energy; closed-shell steps only; from a machine-learned potential)

(barrier, reaction energy; eV)
N=C(O)C(=N)CCl | N=C(CCl)C(N)=O | 1.53 ± 0.02 | -0.64 ± 0.02
C[C@H]1C[C@H](S)[C@@H](O)[C@H](N=S)O1 | C[C@H]1C[C@H](S)[C@@H](O)/C(=N\S)O1 | 2.06 ± 0.09 | -0.84 ± 0.09
N#CC/C(F)=C/C(=S)Cl | N#CCC(F)=C=C(S)Cl | 2.65 ± 0.03 | 0.98 ± 0.03
C[SiH2]OC(C)C(=O)CBr | C[SiH2]OC(C)/C(O)=C\Br | 3.02 ± 0.03 | 0.41 ± 0.03
COC([O-])=C=C(C)C(C)=[NH2+] | C=C([NH3+])C(C)=C=C([O-])OC | 3.56 ± 0.03 | 1.80 ± 0.03
C=C1[C@H](O)C[C@@]1(C)Br | CC1=C(O)CC1(C)Br | 4.54 ± 0.09 | -0.32 ± 0.02